Loss of methanol, calculated barrier and reaction energy (gas phase, no zero-point energy; products apart; closed-shell steps only; machine-learned potential)

barrier, reaction energy in kcal/mol
- COC1NCC=C1Cl → CO.ClC1=CCN=C1: 49.5 ± 0.6, 8.0 ± 0.6
- CO/C(C)=C/CPC → CC#CCPC.CO: 80.1 ± 0.6, 30.6 ± 0.6
- CO[C@@](O)(S)[C@H](Br)CPC → CO.CPCC(Br)C(=O)S: 41.4 ± 0.7, 7.2 ± 0.7
- CON[SiH2]C → CO.C[SiH]=N: 68.5 ± 0.3, -4.0 ± 0.3
- CO[C@@](N)(Cl)CO[C@@H](O)[SiH3] → CO.N=C(Cl)COC(O)[SiH3]: 61.6 ± 0.7, 17.8 ± 0.7
- C=C(CCO)C(S)(CC)OC → C=C(CCO)C(=S)CC.CO: 36.2 ± 0.8, 10.4 ± 0.8
- CO[C@@](O)(S)[C@H](Br)CPC → CO.CPCC(Br)C(O)=S: 40.5 ± 0.7, 9.1 ± 0.7
- C/C=C(\O)SC(C)OC → C=CS/C(O)=C/C.CO: 72.5 ± 0.6, 20.1 ± 0.6
- CCC(N)(NN)OC → CC/C(N)=N/N.CO: 41.8 ± 0.6, 4.0 ± 0.6
- C/C=C(/S)C(F)(S)OC → C/C=C(/S)C(F)=S.CO: 41.8 ± 0.6, 13.4 ± 0.6
- C#CC(=O)NC(O)(S)OC → C#CC(=O)NC(O)=S.CO: 34.0 ± 0.7, 3.1 ± 0.7
- COC(O)OC#CC=S → CO.O=COC#CC=S: 48.9 ± 0.6, 11.0 ± 0.6